Computed reactions, easiest found (electronic energies, gas phase; reactants and products apart; closed-shell steps only)

NC(O)C1=NC1.NCC(S)CN
- NCC(CN)S[C@]1([C@H](N)O)CN1: barrier 158 ± 4 kJ/mol; ΔE -138 ± 4 kJ/mol  (addition)
- NCC(CN)S[NH+]1C[C-]1C(N)O: barrier 338 ± 4 kJ/mol; ΔE +133 ± 4 kJ/mol  (addition)

SC1=NCCSC1
- S=C1CSCCN1: barrier 105 ± 2 kJ/mol; ΔE -43 ± 2 kJ/mol  ([1,3] hydrogen shift)
- C=NC(=C)S.C=S: barrier 237 ± 2 kJ/mol; ΔE +209 ± 2 kJ/mol  (retro-[4+2] cycloaddition)
- C=C(S)NCC=S: barrier 288 ± 2 kJ/mol; ΔE +100 ± 2 kJ/mol
- CSCCN=C=S: barrier 331 ± 2 kJ/mol; ΔE -1 ± 2 kJ/mol
- C=C/N=C(/S)CS: barrier 334 ± 2 kJ/mol; ΔE +74 ± 2 kJ/mol
- CC1N=C(S)CS1: barrier 351 ± 2 kJ/mol; ΔE -26 ± 2 kJ/mol

C=C1OC(C)NC1(C)C
- C=C(O)C(C)(C)/N=C/C: barrier 191 ± 3 kJ/mol; ΔE +39 ± 3 kJ/mol
- C/C=N/C(C)(C)C(C)=O: barrier 200 ± 3 kJ/mol; ΔE -2 ± 3 kJ/mol
- CC1(C)CC1=O.CC=N: barrier 272 ± 3 kJ/mol; ΔE +184 ± 3 kJ/mol

CO[C]C1=NS1.ClC1NN1
- CO[C@H](C1=NS1)N1N[C@H]1Cl: barrier 43 ± 3 kJ/mol; ΔE -248 ± 3 kJ/mol  (addition)
- CO[C@@]1(C2=NS2)N[C@@H](Cl)N1: barrier 114 ± 9 kJ/mol; ΔE -387 ± 3 kJ/mol

CC1=C=C(O)/C(=C\F)NO1
- CC1=CC(=O)/C(=C\F)NO1: barrier 87 ± 3 kJ/mol; ΔE -206 ± 3 kJ/mol  ([1,3] hydrogen shift)

ON[C@H]1C[C@@]1(O)F
- N=CCC(=O)F.O: barrier 180 ± 2 kJ/mol; ΔE -242 ± 2 kJ/mol  (loss of water)
- F.O=C1CC1NO: barrier 222 ± 2 kJ/mol; ΔE +82 ± 2 kJ/mol  (loss of hydrogen fluoride)
- CC(NO)C(=O)F: barrier 281 ± 2 kJ/mol; ΔE -143 ± 2 kJ/mol
- O=C(F)CCNO: barrier 284 ± 2 kJ/mol; ΔE -146 ± 2 kJ/mol

C=C(C)C(C)C(C)=O
- C/C=C(/C)CC(C)=O: barrier 258 ± 1 kJ/mol; ΔE -1 ± 1 kJ/mol  ([1,3] shift of a group)
- C=C1C[C@](C)(O)[C@H]1C: barrier 261 ± 1 kJ/mol; ΔE +72 ± 1 kJ/mol
- CC(=O)[C@]1(C)C[C@@H]1C: barrier 288 ± 1 kJ/mol; ΔE +20 ± 1 kJ/mol
- C=C(C)C(C)C(=C)O: barrier 295 ± 1 kJ/mol; ΔE +51 ± 1 kJ/mol  ([1,3] hydrogen shift)
- C=C(C)/C(C)=C(\C)O: barrier 298 ± 1 kJ/mol; ΔE +43 ± 1 kJ/mol  ([1,3] hydrogen shift)
- C#CC.C/C=C(/C)O: barrier 309 ± 1 kJ/mol; ΔE +195 ± 1 kJ/mol
- C=C1CO[C@H](C)[C@@H]1C: barrier 343 ± 8 kJ/mol; ΔE +34 ± 1 kJ/mol
- C=C1CO[C@H](C)[C@H]1C: barrier 351 ± 8 kJ/mol; ΔE +29 ± 1 kJ/mol

C=CC1(NC)NN1C
- C=C[C-](NC)/[NH+]=N/C: barrier 132 ± 2 kJ/mol; ΔE +7 ± 2 kJ/mol  (ring opening)
- C=C[C-](NC)[N+](C)=N: barrier 178 ± 9 kJ/mol; ΔE +2 ± 2 kJ/mol  (ring opening)
- C/C=C1\NN1C.C=N: barrier 272 ± 2 kJ/mol; ΔE +115 ± 2 kJ/mol

C/C=N\NC=O.C=COPCC
- CCPO[C@H](C)[C@H](C)/N=N/C=O: barrier 157 ± 4 kJ/mol; ΔE -58 ± 4 kJ/mol  (addition)
- C/C=N/CC(OC=N)OPCC: barrier 294 ± 4 kJ/mol; ΔE -131 ± 4 kJ/mol

CC(C)=NC/C=C(\C)N
- C=C(N)C1CN1C(C)C: barrier 216 ± 3 kJ/mol; ΔE +48 ± 3 kJ/mol
- CC(=N)CCN=C(C)C: barrier 267 ± 3 kJ/mol; ΔE -23 ± 3 kJ/mol  ([1,3] hydrogen shift)
- C=C([NH3+])[CH-]CN=C(C)C: barrier 310 ± 3 kJ/mol; ΔE +230 ± 3 kJ/mol  ([1,3] hydrogen shift)
- CC1=NC[C@H]([C@@H](C)N)C1: barrier 363 ± 3 kJ/mol; ΔE -74 ± 3 kJ/mol

SNCCCl
- C=CNS.Cl: barrier 268 ± 2 kJ/mol; ΔE +62 ± 1 kJ/mol  (loss of hydrogen chloride)
- N=CCCl.S: barrier 290 ± 2 kJ/mol; ΔE +24 ± 1 kJ/mol  (loss of hydrogen sulfide)
- C=CCl.NS: barrier 298 ± 2 kJ/mol; ΔE +85 ± 1 kJ/mol
- C=NS.CCl: barrier 359 ± 8 kJ/mol; ΔE +84 ± 1 kJ/mol  (loss of chloromethane)

C[C@H]1CO[C@@H]1S.S=C=NC1CO1
- C[C@H]1CO/C(=N\[C@@H]2CO2)S[C@@H]1S: barrier 170 ± 4 kJ/mol; ΔE -118 ± 4 kJ/mol